Substituent effects on [R]CN=C=O with hydrogen cyanide (addition), computed (gas phase, no zero-point energy; relative to separate molecules; closed-shell steps only; lowest routes found; ±0.6 kcal/mol)

R = carbamoyl: C#N.NC(=O)CN=C=O → N#C/C(O)=N\CC(N)=O

R,barrier / kcal/mol,reaction energy / kcal/mol
dihydroxyboryl,47.1,-3.4
H,51.5,-2.5
carbamoyl,52.2,-3.0
allyl,52.4,-1.7
chloromethyl,54.2,-3.2
difluoromethyl,54.7,-3.3
carboxy,56.3,-1.0
chloro,56.5,-2.6
methoxycarbonyl,58.8,-1.1